Lowest calculated barriers found (gas phase, no zero-point energy; ±0.5 kcal/mol)

{"reactant": "C=N/C(=C/O)NC", "reactions_kcal_mol": [{"product": "CNC1=NCC1O", "barrier": 27.1, "reaction_energy": -4.0, "type": "ring closure (ring of 4)"}, {"product": "C=N/C(CO)=N\\C", "barrier": 63.5, "reaction_energy": -5.3}]}